Ring closure (ring of 4), calculated reaction energy and barrier (gas phase, electronic energies; closed-shell steps only)

(reaction energy, barrier; kJ/mol)
C/C=N/C(F)=C(\F)Br → C[C@H]1N=C(F)[C@]1(F)Br: -15 ± 2, 159 ± 2
C=C(F)C(/C=C/C)=N\OCC → C/C=C/C1=C(F)CN1OCC: +89 ± 3, 256 ± 3
C=C(S)C(=C)C(=O)O → O=C(O)C1=C(S)CC1: -3 ± 2, 151 ± 2
C=NC1=C(F)C(O)CC1 → O[C@H]1CCC2=NC[C@@]21F: +55 ± 3, 206 ± 3
C=CC(C=C)=C(C)OC → C=CC1=CCC1(C)OC: +17 ± 2, 147 ± 2
C=NC(=C=S)OCC → CCOC1=NCC1=S: -62 ± 2, 92 ± 3